Computed reactions, easiest found (gas phase, electronic energies; reactants and products apart; closed-shell steps only; from a machine-learned potential)

reaction, barrier, reaction energy (kcal/mol)
CCNNC(C)(C)F >> CCNN=C(C)C.F  37 ± 1  10 ± 1
CCNNC(C)(C)F >> C=C(C)F.CCNN  81 ± 1  30 ± 1
CCNNC(C)(C)F >> CC(C)(N)F.CC=N  94 ± 1  -10 ± 1
CCNNC(C)(C)F >> C.CCN/N=C(\C)F  109 ± 1  16 ± 1
CN(C)/C=C/N.FC1=C[C@H]2S[C@@H]12 >> CN(C)[C@@H]1S[C@@H]2C=C[C@]2(F)[C@H]1N  24 ± 1  -53 ± 1
CN(C)/C=C/N.FC1=C[C@H]2S[C@@H]12 >> CN(C)[C@@H](C=N)[C@@H]1[C@@H](F)[C@@H]2S[C@@H]21  32 ± 1  -39 ± 1
CN(C)/C=C/N.FC1=C[C@H]2S[C@@H]12 >> CN(C)[C@H](C=N)[C@@H]1[C@@H](F)[C@@H]2S[C@@H]21  38 ± 1  -40 ± 1
CCO[C@H](COC=O)[C@@H](C)N >> C=C(OCC)C(C)N.O=CO  57 ± 1  8 ± 1
CCO[C@H](COC=O)[C@@H](C)N >> C.CCOC(C=N)COC=O  87 ± 2  17 ± 1
CC(=O)C[N+](=O)[S-] >> C=[N+]([S-])OC(C)=O  49 ± 1  3 ± 1
CC(=O)C[N+](=O)[S-] >> C/C([O-])=C/[N+](=O)S  50 ± 1  5 ± 1
CC(=O)C[N+](=O)[S-] >> CC(=O)/C=[N+](\O)[S-]  55 ± 1  0 ± 1
CC(=O)C[N+](=O)[S-] >> C=C=O.C=[N+]([O-])S  58 ± 1  38 ± 1
CO/N=C1/OCN1C >> C=NC.CON=C=O  33 ± 1  8 ± 1
CO/N=C1/OCN1C >> CON(C)COC#N  74 ± 2  -2 ± 1
C=CC(=C=CO)O/N=C/C >> C=CC(=O)/C=C\O.CC#N  25 ± 1  -67 ± 1
C=CC(=C=CO)O/N=C/C >> C=CC(=O)/C=C/O.CC#N  27 ± 1  -58 ± 1
C=CC(=C=CO)O/N=C/C >> C/C=[NH+]/[O-].C=CC#CC=O  32 ± 1  22 ± 1
C=CC(=C=CO)O/N=C/C >> C=CC#C[C@H](O)[C@H](C)N=O  42 ± 1  10 ± 1
C=CC(=C=CO)O/N=C/C >> C/C=N/OC1=C(C=O)C1C  46 ± 1  8 ± 1
C=CC(=C=CO)O/N=C/C >> C/C=N/O/C(C#CO)=C/C  47 ± 1  7 ± 1
C=CC(=C=CO)O/N=C/C >> CC(CC=C=C=CO)N=O  50 ± 1  15 ± 1
C/C=C/C(=O)OC(=N)N >> C/C=C/C(=O)O.N#CN  27 ± 1  12 ± 1
C/C=C/C(=O)OC(=N)N >> CC=C=C=O.NC(N)=O  58 ± 1  30 ± 1
C/C=C/C(=O)OC(=N)N >> C=C/C=C(\O)OC(=N)N  76 ± 1  23 ± 1
CC(N)([SiH3])C#CPN >> CC(N)=C=C([SiH3])PN  40 ± 1  -8 ± 1
CC(N)([SiH3])C#CPN >> CC(N)=C=C=PN.[SiH4]  48 ± 1  22 ± 1
CC(N)([SiH3])C#CPN >> CC(N)([SiH3])C=C=PN  48 ± 1  -4 ± 1
CC(N)([SiH3])C#CPN >> CC(N)([SiH3])C1=CP1N  52 ± 1  -3 ± 1
CC(N)([SiH3])C#CPN >> CC([NH3+])([SiH3])C#C[P-]N  52 ± 1  47 ± 1
CC(N)([SiH3])C#CPN >> C#CPN.CC(=N)[SiH3]  75 ± 1  22 ± 1
CC(N)([SiH3])C#CPN >> C#CC(C)(N)[SiH3].N=P  82 ± 1  39 ± 1
N#C[C@]12COC=N[C@@H]1C2 >> C=C(C#N)C/C=N/C=O  7 ± 1  -41 ± 1
C[C@H](CP)[C@](C)(N)O >> CC(=O)C(C)CP.N  42 ± 1  6 ± 1
C[C@H](CP)[C@](C)(N)O >> CC(=N)C(C)CP.O  52 ± 1  10 ± 1
C[C@H](CP)[C@](C)(N)O >> C=C(N)C(C)CP.O  54 ± 1  15 ± 1
C[C@H](CP)[C@](C)(N)O >> C/C(N)=C(/C)CP.O  55 ± 1  13 ± 1
C[C@H](CP)[C@](C)(N)O >> C.CC(CP)C(N)=O  76 ± 1  -7 ± 1
C[C@H](CP)[C@](C)(N)O >> CC(N)=O.CCCP  77 ± 1  -3 ± 1
C=NC(C)(C)C(=N)F >> C#N.CC(C)=C(N)F  47 ± 1  11 ± 1
C=NC(C)(C)C(=N)F >> C=NC(C)(C)C#N.F  48 ± 1  2 ± 1
N[C@]12C[C@H]1CS2.O=CC=C=S >> [NH2+]=C1SCC1C/C([S-])=C/C=O  30 ± 1  -33 ± 1